Isomers by computed energy, kcal/mol (gas phase, electronic energies; best shapes found)

CC1=C(F)OCC1=O  0.0
Cc1c(O)coc1F  11.5 ± 0.6
C/C(C(=O)F)=C1/CO1  22.4 ± 0.6

BC1=NC(CBr)C=C1  0.0
BC1=NC=CC(Br)C1  1.0 ± 0.6
BC1=NCC(Br)C=C1  2.5 ± 0.6
BC1=NCCC(Br)=C1  2.7 ± 0.6
BC1=NCC=CC1Br  3.4 ± 0.6
BC1=C[C@H](Br)[C@@H]2CN12  16.9 ± 0.6
BC1=N[C@H]2C[C@@H]1[C@@H]2Br  24.0 ± 0.6

[NH2+]=CC([BH2-]Cl)=C=O  0.0
B/C(=C\N)C(=O)Cl  8.2 ± 0.5
[NH2+]=CC1=C(Cl)O[BH2-]1  18.1 ± 0.5
BC(C=N)C(=O)Cl  26.1 ± 0.5

C=C1CN(C(=O)Cl)CC1=O  0.0
C=C1C(=O)CN1CC(=O)Cl  32.6 ± 0.7
C=NCC#CCOC(=O)Cl  52.4 ± 0.7
C=C=C(CN=C)OC(=O)Cl  53.1 ± 0.7
C=C=C1C=NCOC(Cl)O1  59.2 ± 0.7
C#CC1(OC(=O)Cl)CN1C  63.9 ± 0.7

CC(=S)/C=C(/C)Br  0.0
C=C1CC(C)(Br)S1  1.5 ± 0.5
C=C(Br)/C=C(\C)S  4.8 ± 0.5
C=C(S)/C=C(/C)Br  4.9 ± 0.5
C=C1S[C@H]1[C@H](C)Br  7.5 ± 0.5
CC1(Br)C=C(S)C1  8.2 ± 0.5
CC(Br)/C=C1/CS1  9.1 ± 0.5

C[C@H]1CC[C@](C)(O)C(=O)S1  0.0
C[C@H]1CC[C@](C)(O)C(=S)O1  12.5 ± 0.7
C/C=C/CC(C)(O)C(=O)S  16.8 ± 0.7
CCC(C)OC(=S)C(C)=O  19.9 ± 0.7
C=CCCC(C)(O)C(=O)S  20.2 ± 0.7
C/C=C/CC(C)(O)C(O)=S  20.4 ± 0.7
C=CC(C)O/C(S)=C(\C)O  42.0 ± 0.7

C=CCCC(=O)/C=C(/C)[O-]  0.0
C=CC/C=C(\[O-])CC(C)=O  15.2 ± 0.4
C=CCC(C(=C)[O-])C(C)=O  17.3 ± 0.4
C=CCCC(=O)CC(=C)[O-]  18.1 ± 0.4

C=C(F)C(=C)Br  0.0
FC1=C(Br)CC1  8.1 ± 0.4
FC(Br)=C1CC1  22.7 ± 0.4
F[C@H]1[C@@H]2C[C@]12Br  26.8 ± 0.4
FCC1=C(Br)C1  37.4 ± 0.4

O=CCC1(C=O)BC(F)=NOC1  0.0
O=CCC1(C=O)BCON=C1F  3.5 ± 0.8
FC1=NOC[BH-]1C12C=[O+]OC1C2  92.0 ± 0.8

C[C@H]1CCC[C@](C)(N)O1  0.0
C[C@H](N)[C@@H]1CC[C@@H](O)C1  6.5 ± 0.6
C[C@H]1CC[C@@H]([C@H](C)N)O1  7.8 ± 0.6
CC(=N)CCCC(C)O  9.7 ± 0.6
C/C(N)=C\CCC(C)O  16.1 ± 0.6
C=C([NH3+])[CH-]CCC(C)O  72.4 ± 0.6
C/C([NH3+])=[C-]\CCC(C)O  89.8 ± 0.6